Computed reactions, easiest found (gas phase, electronic energies; products apart; ±0.6 kcal/mol)

From CC1=CN(O)[SiH2]OC1
1. CC1=CN[SiH](O)OC1; Ea = 29.8 kcal/mol; reaction energy -88.4 kcal/mol
2. C=C(C)/C=[N+](/O)[SiH2][O-]; Ea = 30.3 kcal/mol; reaction energy +11.5 kcal/mol  (ring opening)
3. CC1=CN=[SiH]OC1.O; Ea = 66.7 kcal/mol; reaction energy -5.4 kcal/mol  (loss of water)
From N/N=C(\CO)CCCl
1. C=C(CCCl)N=N.O; Ea = 43.7 kcal/mol; reaction energy +16.6 kcal/mol  (loss of water)
2. C=C/C(CO)=N/N.Cl; Ea = 62.2 kcal/mol; reaction energy +17.5 kcal/mol  (loss of hydrogen chloride)
3. NN/C(=C/CCl)CO; Ea = 63.9 kcal/mol; reaction energy +9.8 kcal/mol  ([1,3] hydrogen shift)
4. N=[NH+][C-](CO)CCCl; Ea = 70.4 kcal/mol; reaction energy +21.2 kcal/mol  ([1,2] hydrogen shift)
5. N=NC(CO)CCCl; Ea = 74.3 kcal/mol; reaction energy +7.6 kcal/mol  ([1,3] hydrogen shift)
6. CO.N=N[C]CCCl; Ea = 90.3 kcal/mol; reaction energy +50.6 kcal/mol  (loss of methanol)
From BC(C)(O)C=S
1. CC(=[OH+])C1[BH2-]S1; Ea = 1.7 kcal/mol; reaction energy -26.7 kcal/mol
2. [BH3-]CC(=[OH+])C=S; Ea = 18.9 kcal/mol; reaction energy +14.1 kcal/mol
3. BC(=C)C=S.O; Ea = 58.5 kcal/mol; reaction energy +8.7 kcal/mol  (loss of water)